Computed reactions, easiest found (gas phase, no zero-point energy; reactants and products apart; closed-shell steps only; machine-learned potential)

Reactant: C=CC(C)(O)/C(=C/C)C(=C)C
Product: C=C[C@@](C)(O)C1=C(C)C[C@H]1C
Barrier: 45.0 ± 0.4 kcal/mol
Reaction energy: 4.0 ± 0.5 kcal/mol

Reactant: C=CC(C)(O)/C(=C/C)C(=C)C
Product: C=C[C@@]1(C(=C)C)[C@H](C)[C@]1(C)O
Barrier: 68.6 ± 0.4 kcal/mol
Reaction energy: 6.2 ± 0.5 kcal/mol

Reactant: C=CC(C)(O)/C(=C/C)C(=C)C
Product: C=CC(C)(O)C1=C(C)CCC1
Barrier: 75.5 ± 0.5 kcal/mol
Reaction energy: -15.7 ± 0.5 kcal/mol

Reactant: C=CC(C)(O)/C(=C/C)C(=C)C
Product: C=C.C=C(C)/C(=C\C)C(C)=O
Barrier: 88.0 ± 0.5 kcal/mol
Reaction energy: 8.5 ± 0.4 kcal/mol


Reactant: CCC(C)CO
Product: C=C(C)CC.O
Barrier: 72.8 ± 0.2 kcal/mol
Reaction energy: 9.1 ± 0.2 kcal/mol

Reactant: CCC(C)CO
Product: CCC(C)C=O.[H][H]
Barrier: 90.4 ± 0.3 kcal/mol
Reaction energy: 23.5 ± 0.2 kcal/mol

Reactant: CCC(C)CO
Product: C=O.CCCC
Barrier: 91.5 ± 0.3 kcal/mol
Reaction energy: 18.9 ± 0.2 kcal/mol

Reactant: CCC(C)CO
Product: CCC(C)(C)O
Barrier: 94.0 ± 0.3 kcal/mol
Reaction energy: -6.0 ± 0.2 kcal/mol

Reactant: CCC(C)CO
Product: C.CCCC=O
Barrier: 97.9 ± 0.3 kcal/mol
Reaction energy: 8.2 ± 0.2 kcal/mol

Reactant: CCC(C)CO
Product: CC1CCC1.O
Barrier: 102.0 ± 2.0 kcal/mol
Reaction energy: 15.6 ± 0.2 kcal/mol

Reactant: CCC(C)CO
Product: CCC(O)CC
Barrier: 102.1 ± 0.3 kcal/mol
Reaction energy: -2.5 ± 0.2 kcal/mol

Reactant: CCC(C)CO
Product: CCCC(C)O
Barrier: 103.7 ± 0.3 kcal/mol
Reaction energy: -2.5 ± 0.2 kcal/mol

Reactant: CCC(C)CO
Product: C=CC.CCO
Barrier: 109.4 ± 0.3 kcal/mol
Reaction energy: 23.5 ± 0.2 kcal/mol

Reactant: CCC(C)CO
Product: C=CCO.CC
Barrier: 116.9 ± 0.2 kcal/mol
Reaction energy: 24.3 ± 0.2 kcal/mol


Reactant: C=C(C=S)SC.O=C=C1C2=NC12
Product: CS[C@@]1(C=S)C[C@@]12N=CC2=C=O
Barrier: 0.6 ± 0.9 kcal/mol
Reaction energy: -71.0 ± 0.8 kcal/mol


Reactant: C/C=C(\C)OCCO
Product: C=CO.CCC(C)=O
Barrier: 51.2 ± 0.3 kcal/mol
Reaction energy: 0.8 ± 0.3 kcal/mol

Reactant: C/C=C(\C)OCCO
Product: C/C=C(\C)OC.C=O
Barrier: 108.9 ± 0.3 kcal/mol
Reaction energy: 22.4 ± 0.3 kcal/mol


Reactant: CN(C(O)=C=N)C(C)(C)O
Product: C/N=C(\O)C=N.CC(C)=O
Barrier: 27.6 ± 0.7 kcal/mol
Reaction energy: -19.1 ± 0.7 kcal/mol

Reactant: CN(C(O)=C=N)C(C)(C)O
Product: C[NH+](C([O-])=C=N)C(C)(C)O
Barrier: 35.4 ± 0.7 kcal/mol
Reaction energy: 13.0 ± 0.7 kcal/mol

Reactant: CN(C(O)=C=N)C(C)(C)O
Product: CC(C)=O.CNC(O)=C=N
Barrier: 43.0 ± 0.7 kcal/mol
Reaction energy: 9.5 ± 0.7 kcal/mol

Reactant: CN(C(O)=C=N)C(C)(C)O
Product: C/N=C(\O)C=N.C=C(C)O
Barrier: 47.4 ± 0.7 kcal/mol
Reaction energy: -8.1 ± 0.7 kcal/mol

Reactant: CN(C(O)=C=N)C(C)(C)O
Product: CN1C(O)C(=N)OC1(C)C
Barrier: 62.8 ± 0.7 kcal/mol
Reaction energy: -38.9 ± 0.7 kcal/mol


Reactant: CC(F)(S)NO.CC1(C#N)NS1
Product: C[C@](F)(NO)SC(=N)[C@]1(C)NS1
Barrier: 46.8 ± 0.8 kcal/mol
Reaction energy: -11.1 ± 0.8 kcal/mol

Reactant: CC(F)(S)NO.CC1(C#N)NS1
Product: C[C@@](F)(NO)SC(=N)[C@]1(C)NS1
Barrier: 48.5 ± 0.9 kcal/mol
Reaction energy: -13.3 ± 0.8 kcal/mol

Reactant: CC(F)(S)NO.CC1(C#N)NS1
Product: C[C@](F)(S)NOC(=N)[C@]1(C)NS1
Barrier: 51.3 ± 0.9 kcal/mol
Reaction energy: -16.6 ± 0.8 kcal/mol

Reactant: CC(F)(S)NO.CC1(C#N)NS1
Product: C[C@@](F)(NO)SN[C][C@]1(C)NS1
Barrier: 59.4 ± 0.8 kcal/mol
Reaction energy: 36.0 ± 0.8 kcal/mol